Calculated relative energies of isomers, kcal/mol (electronic energies, gas phase; best shapes found)

isomer,energy
CS(=O)(=O)OC[SiH3],0.0
C[SH]1(=O)OC[SiH2]O1,31.3 ± 0.5
CS1(=O)(O[SiH3])CO1,34.2 ± 1.0
C=S(=O)(O)OC[SiH3],48.5 ± 0.5
CS1(=O)(O)OC1[SiH3],57.3 ± 0.5

---

isomer,energy
OB(O)/C=C/c1cccs1,0.0
OB1OC1Cc1cccs1,36.0 ± 0.7
OB(O)[C@@H]1C=C2SC=C[C@H]21,42.9 ± 0.7
OB(O)/C=C/C=C=CC=S,47.6 ± 0.7

---

isomer,energy
CC[C@@H]1[C@H](C)CN[C@@H]1N,0.0
CC[C@@H](C=N)[C@H](C)CN,8.6 ± 0.6
C=NC(N)C(CC)CC,14.5 ± 0.6

---

isomer,energy
C=CN(N)CCl,0.0
C/C=[N+](\[NH-])CCl,16.4 ± 0.4
C/C=[N+](/[NH-])CCl,21.2 ± 0.4
C/C=[N+](/N)[CH-]Cl,33.9 ± 0.5

---

isomer,energy
CC(Cl)(C(=O)Br)C(=O)C#N,0.0
CO/C(C#N)=C(/Cl)C(=O)Br,19.1 ± 0.7
CO/C(Br)=C(/Cl)C(=O)C#N,25.6 ± 0.7
N#CC1(/C(Cl)=C(\O)Br)CO1,35.7 ± 0.7
C=[O+][C-](C#N)C(Cl)C(=O)Br,57.3 ± 0.7

---

isomer,energy
CC[Si](NC)(OC)SN,0.0
CCS[Si](C)(N)ONC,12.1 ± 0.6
CC[Si](C)(ONC)SN,42.8 ± 0.6